Lowest calculated barriers found (gas phase, electronic energies; products apart; closed-shell steps only)

# N=CC1CNCNC1
* NC=C1CNCNC1, energy change 5 ± 2 kJ/mol   barrier 320 ± 2 kJ/mol  ([1,3] hydrogen shift)
* N[C@@H]1[C@@H]2CNCN1C2, energy change 72 ± 2 kJ/mol   barrier 408 ± 2 kJ/mol
* C#N.C1CNCNC1, energy change 35 ± 2 kJ/mol   barrier 450 ± 9 kJ/mol  (loss of hydrogen cyanide)
* C=NCNCCC=N, energy change 75 ± 2 kJ/mol   barrier 456 ± 2 kJ/mol